Loss of hydrogen, calculated barrier (electronic energies, gas phase; closed-shell steps only)

barrier in kcal/mol
C/C=C(\S)CCOC>>C=CC(=S)CCOC.[H][H]  56 ± 1
C=CCC(CS)C1(F)CC1>>C=CC/C(=C/S)C1(F)CC1.[H][H]  89 ± 2
CN(C)[SiH2]Cl>>CN1C[SiH]1Cl.[H][H]  94 ± 1
CBC1=CCN1>>CBC1=CC=N1.[H][H]  89 ± 1
N[C@](NO)(O[SiH3])[C@H](O)Br>>N[C@]1(NO)O[SiH2]O[C@@H]1Br.[H][H]  40 ± 1
BN(C)C(Cl)CC>>CN1BCCC1Cl.[H][H]  56 ± 1
CC1NC(C)(C)CO1>>CC1=NC(C)(C)CO1.[H][H]  85 ± 1
CC(C)(F)COCO>>CC(C)(F)COC=O.[H][H]  84 ± 1
COC(N)ON>>COC(=N)ON.[H][H]  94 ± 1
COCC[SiH](C[SiH3])CS>>CO[C@H]1C[Si@H](CS)C[SiH2]1.[H][H]  85 ± 1